Loss of hydrogen chloride, calculated (electronic energies, gas phase; products apart; closed-shell steps only; ±0.6 kcal/mol)

(reaction energy; kcal/mol)
CC(O)(Cl)C(N)(N)S | C=C(O)C(N)(N)S.Cl | 22.5
C=C1C(=O)CC(C)(Cl)C1=O | C=C1CC(=O)C(=C)C1=O.Cl | 17.4
C/N=C(\N=C\O)C(C)Cl | C=CC(=N/C)/N=C/O.Cl | 18.7
COC(=O)C(C)(Cl)OC | C=C(OC)C(=O)OC.Cl | 16.3
C=C1C(=O)CC(C)(Cl)C1=O | C=C1C(=O)C=C(C)C1=O.Cl | 9.2
C=C(C)C(C)(Cl)/N=C(\N)NC | C=C(C)/C(C)=N/C(N)=N\C.Cl | 14.2
C=C[C@H](O)[C@H](N)Cl | C=CC(O)C=N.Cl | 18.4
ClC1=CCOCC1 | C1#CCOCC1.Cl | 69.2
C=C1CS[C@H](SCl)[C@H]1C | C=C1CSC(=S)C1C.Cl | 5.0
NC/C(=C/CBr)C(N)Cl | Cl.N/C=C(/C=C/Br)CN | 15.3